Easiest reactions found, calculated (gas phase, no zero-point energy; products apart; ±0.6 kcal/mol)

Start: CS(=O)C(N)(O)CC#N
  CS(=O)C([NH3+])([O-])CC#N   activation energy 36.0 kcal/mol, ΔE 15.3 kcal/mol
  C[SH]=O.N#CCC(N)=O   activation energy 43.7 kcal/mol, ΔE 6.1 kcal/mol
  C=C=N.CS(=O)C(N)=O   activation energy 44.2 kcal/mol, ΔE 23.7 kcal/mol
  CS(=O)C(=O)CC#N.N   activation energy 45.1 kcal/mol, ΔE 14.6 kcal/mol
  [CH2-][S+](O)C(N)(O)CC#N   activation energy 51.2 kcal/mol, ΔE 27.2 kcal/mol
  CS(=O)C(=N)CC#N.O   activation energy 60.4 kcal/mol, ΔE 14.7 kcal/mol
  [CH2-][S+]1OC(=N)CC1(N)O   activation energy 78.5 kcal/mol, ΔE 22.4 kcal/mol